Lowest calculated barriers found (gas phase, no zero-point energy; products apart; machine-learned potential, ±0.6 kcal/mol)

product, barrier, reaction energy (kcal/mol)

CC#CCC(N)(O)CCl
CC#CCC(=O)CCl.N	38.9	12.5  (loss of ammonia)
CC#CCC(=O)CN.Cl	41.8	13.0  (loss of hydrogen chloride)
C=C=CC.NC(=O)CCl	46.6	3.7
C=C=CC.N=C(O)CCl	52.5	15.8
CC#CCC(=N)CCl.O	58.0	14.1  (loss of water)
C=C=CC.N/C(O)=C\Cl	69.5	26.9